Computed reactions, easiest found (gas phase, no zero-point energy; products apart; closed-shell steps only; ±2 kJ/mol)

reaction, barrier, reaction energy (kJ/mol)
CC1CC=C=C(S)C1=O>>CC1CC=CC(=S)C1=O  131  -162
CC1CC=C=C(S)C1=O>>CC1=C(O)C(S)=C=CC1  324  58
CNCP(O)OC>>CNCP=O.CO  172  155
CNCP(O)OC>>CNCP([O-])[OH+]C  179  83
CNCP(O)OC>>CNC.COP=O  269  12
C=N[C@@H](C(C)C)[C@@H](C)Cl>>C=CC(N=C)C(C)C.Cl  231  90
C=N[C@@H](C(C)C)[C@@H](C)Cl>>C/N=C/C(C)Cl.C=CC  242  99
C=N[C@@H](C(C)C)[C@@H](C)Cl>>C/N=C/C(C)C.C=CCl  249  108
C=N[C@@H](C(C)C)[C@@H](C)Cl>>C=N[C@@H](C)[C@H](Cl)C(C)C  311  7
C=N[C@@H](C(C)C)[C@@H](C)Cl>>C[C@@H](Cl)[C@H]1NCC[C@@H]1C  391  -49
B[C@@H]1CO[C@H]1F>>FC1CBCO1  128  -125
B[C@@H]1CO[C@H]1F>>FC1BCCO1  133  -95
B[C@@H]1CO[C@H]1F>>BOC(F)C=C  158  -172
B[C@@H]1CO[C@H]1F>>BOC/C=C\F  172  -144
B[C@@H]1CO[C@H]1F>>BC=C.O=CF  190  -22
B[C@@H]1CO[C@H]1F>>BC1=COC1.F  194  49
B[C@@H]1CO[C@H]1F>>B/C=C/F.C=O  215  41